Calculated reactions (electronic energies, gas phase; relative to the pair in contact; ±0.6 kcal/mol)

S=C=NCC1CO1.[Br-]
- BrCC1CO1.N#C[S-]: activation energy 28.3 kcal/mol  (substitution at carbon)
- Br.[O-]C/C=C/N=C=S: activation energy 43.7 kcal/mol